Computed reactions, easiest found (electronic energies, gas phase; relative to separate molecules; closed-shell steps only; ±1.1 kcal/mol)

C=CN(C)C.N=C=NCc1ccc(Cl)cc1

| product | barrier (kcal/mol) | reaction energy (kcal/mol) |
|---|---|---|
| CN(C)CCN=C=NCc1ccc(Cl)cc1 | 61.0 | -12.3 |